Reactions found by calculation (electronic energies, gas phase)

CSN[N:1]1[CH:2]2C=[PH:3]12>>CSN/[N:1]=[CH:2]/C=[PH:3]
broken N1–P3, C2–P3
barrier 0.61 ± 0.02 eV, energy change -0.51 ± 0.02 eV

CSN[N:1]1[CH:2]2C=[PH:3]12>>CSN/[N:1]=[CH:2]\C=[PH:3]
broken N1–P3, C2–P3
barrier 1.66 ± 0.09 eV, energy change -0.31 ± 0.02 eV